Calculated barriers (gas phase, electronic energies; relative to separate molecules)

**CC=C=COC#N**
→ C#CC(C)N=C=O: barrier 20.3 ± 0.5 kcal/mol
→ CC=C=CN=C=O: barrier 53.8 ± 2.1 kcal/mol

* * *

**C=CC[C@@H]1N[Si@@]1(C)CN**
→ C=CC.C[Si]1(CN)C=N1: barrier 48.9 ± 0.6 kcal/mol
→ C=CC[C@H]1C[Si@](C)(N)N1: barrier 53.3 ± 0.7 kcal/mol
→ C=CCC(N)/[Si](C)=C\N: barrier 61.1 ± 0.6 kcal/mol
→ C=C/C=C\[Si](C)(N)CN: barrier 61.6 ± 0.7 kcal/mol
→ C[C@H]1C[C@@H]2N[Si@]2(CN)C1: barrier 90.0 ± 0.7 kcal/mol
→ NC[Si@@]12CCCC[C@@H]1N2: barrier 95.9 ± 0.7 kcal/mol

* * *

**C/C=C(/C#N)OCS**
→ C/C=C(\O)C#N.C=S: barrier 47.9 ± 0.6 kcal/mol
→ C/C=C1/[C]NSCO1: barrier 61.8 ± 0.6 kcal/mol
→ C[C@@H]1SCO[C@@H]1C#N: barrier 64.8 ± 2.1 kcal/mol
→ CC1SCOC1=C=N: barrier 65.5 ± 0.7 kcal/mol
→ CC=C=C=N.O=CS: barrier 71.2 ± 0.6 kcal/mol

* * *

**O=C1S[C@@H]2C[C@@]1(F)N2**
→ C=CSC(=O)C(=N)F: barrier 46.5 ± 2.1 kcal/mol
→ O[C@]12S[C@@H]3C[C@@]1(F)N32: barrier 89.3 ± 0.6 kcal/mol

* * *

**C=c1[pH][nH]so/c1=C\C**
→ CC1CC2=C1OSNP2: barrier 42.8 ± 0.6 kcal/mol
→ C=C(P=N)/C(=C/C)OS: barrier 57.2 ± 2.1 kcal/mol
→ C=C([PH]#[N+][S-])/C(O)=C/C: barrier 59.1 ± 0.6 kcal/mol
→ C/C=C1\O[S+]2[N-][PH]2=C1C: barrier 67.5 ± 0.6 kcal/mol

* * *

**C#C[C@@]12O[C@@H]1P2.OC1=NCNO1**
→ O[C@@]12C=C=C3O[C@@H]3PN1CNO2: barrier 33.5 ± 0.9 kcal/mol
→ O[C@@]1(/C=C/[C@@]23O[C@@H]2P3)N=CNO1: barrier 41.8 ± 0.8 kcal/mol

* * *

**BC/C(=C/F)OCN**
→ BCC(=O)CF.C=N: barrier 39.2 ± 0.6 kcal/mol
→ [NH2+]=COC1(CF)[BH2-]C1: barrier 56.8 ± 0.7 kcal/mol

* * *

**FC[C@H]1[C@H]2O[C@@H]12**
→ O=C/C=C/CF: barrier 19.4 ± 0.4 kcal/mol
→ O=C/C=C\CF: barrier 30.7 ± 0.4 kcal/mol